Easiest reactions found, calculated (electronic energies, gas phase; products apart; machine-learned potential, ±0.7 kcal/mol)

Reactions of CCC(C)(N)OC(C)(C)C
→ CC(C)(C)O.CCC(C)=N: ΔE = +7.0 kcal/mol   Ea = 45.0 kcal/mol
→ C=C(C)C.CCC(C)(N)O: ΔE = +11.0 kcal/mol   Ea = 61.7 kcal/mol
→ C.CCC(=N)OC(C)(C)C: ΔE = +2.2 kcal/mol   Ea = 90.9 kcal/mol  (loss of methane)
→ CC.CC(=N)OC(C)(C)C: ΔE = +4.0 kcal/mol   Ea = 98.0 kcal/mol  (loss of ethane)